Easiest computed reactions found for CS/C=C\C=O, by partner (gas phase, electronic energies; reactants and products apart; ±0.6 kcal/mol)

hydrogen chloride: CSC(Cl)/C=C\O, barrier 12.8 kcal/mol, ΔE -6.2 kcal/mol
phosphaethene: CSC1C=COPC1, barrier 16.9 kcal/mol, ΔE -43.8 kcal/mol
performic acid: CS(=O)/C=C\C=O.O=CO, barrier 17.9 kcal/mol, ΔE -41.2 kcal/mol
pyrrole: CS/C=C\[C@H]1O[C@H]2C=C[C@@H]1N2, barrier 30.2 kcal/mol, ΔE 15.2 kcal/mol
methyl vinyl ether: CO[C@H]1COC=C[C@H]1SC, barrier 39.1 kcal/mol, ΔE -20.9 kcal/mol
water: CS/C=C\C(O)O, barrier 40.2 kcal/mol, ΔE -5.2 kcal/mol